Easiest reactions found, calculated (gas phase, no zero-point energy; relative to separate molecules)

Reactant: O=CC1=CC1.[SiH4]
Product: [SiH3]OC=C1CC1
Reaction energy: -59.1 ± 0.4 kcal/mol
Barrier: 26.1 ± 0.4 kcal/mol

Reactant: O=CC1=CC1.[SiH4]
Product: O=CC1([SiH3])CC1
Reaction energy: -60.8 ± 0.4 kcal/mol
Barrier: 31.2 ± 0.4 kcal/mol

Reactant: O=CC1=CC1.[SiH4]
Product: [SiH3]OCC1=CC1
Reaction energy: -41.2 ± 0.4 kcal/mol
Barrier: 37.1 ± 0.4 kcal/mol

Reactant: O=CC1=CC1.[SiH4]
Product: O/C=C1/CC1[SiH3]
Reaction energy: -39.7 ± 0.4 kcal/mol
Barrier: 39.0 ± 0.5 kcal/mol

Reactant: C=P.COC1=CC1
Product: COC1=CC1PC
Reaction energy: -29.8 ± 0.5 kcal/mol
Barrier: 12.1 ± 0.6 kcal/mol

Reactant: C1=C(c2cccs2)C1.Oc1ccccc1
Product: c1ccc(O[C@H]2C[C@@H]2c2cccs2)cc1
Reaction energy: -36.2 ± 1.1 kcal/mol
Barrier: 48.1 ± 1.1 kcal/mol

Reactant: CCO.C[Si](C)(C)C1=CC1
Product: CCO[C@H]1C[C@@H]1[Si](C)(C)C
Reaction energy: -36.7 ± 0.7 kcal/mol
Barrier: 40.9 ± 0.7 kcal/mol

Reactant: CCO.C[Si](C)(C)C1=CC1
Product: CCOC1([Si](C)(C)C)CC1
Reaction energy: -33.7 ± 0.7 kcal/mol
Barrier: 43.1 ± 0.7 kcal/mol